Easiest reactions found, calculated (gas phase, electronic energies; relative to separate molecules; closed-shell steps only)

From COCCOC.CP1CC(=O)N1

| product | reaction energy (eV) | barrier (eV) | kind |
|---|---|---|---|
| COCC(OC)C(=O)CP(C)N | -0.45 ± 0.04 | 3.45 ± 0.04 |  |


From CC(C)=C(C)C(N)CNN

| product | reaction energy (eV) | barrier (eV) | kind |
|---|---|---|---|
| C[C@H]1[C@H](N)[C@@H](NN)C1(C)C | -0.07 ± 0.03 | 3.46 ± 0.09 |  |